Computed activation energies (electronic energies, gas phase; relative to separate molecules; closed-shell steps only; from a machine-learned potential)

CO/C(=C/P)CPN
  C=C(C=P)OC.NP   activation energy 237 ± 2 kJ/mol

---

C/C(O)=N/C(C=N)CBr
  CC(=O)N1[C@@H](N)[C@@H]1CBr   activation energy 157 ± 3 kJ/mol
  C=N.CC(=O)/N=C/CBr   activation energy 264 ± 3 kJ/mol
  CBr.CC(=O)/N=C/C=N   activation energy 269 ± 3 kJ/mol
  C=N.CC(=O)/N=C\CBr   activation energy 272 ± 3 kJ/mol
  CBr.CC(=O)/N=C\C=N   activation energy 277 ± 3 kJ/mol
  C[C@@]1(O)N=C[C@H](CBr)N1   activation energy 293 ± 3 kJ/mol
  C=C(O)NC(C=N)CBr   activation energy 311 ± 3 kJ/mol

---

NC(Br)OCCS
  [Br-].[NH2+]=COCCS   activation energy 32 ± 2 kJ/mol
  NC=O.SCCBr   activation energy 215 ± 2 kJ/mol
  CC(S)Br.NC=O   activation energy 228 ± 3 kJ/mol
  N=CBr.OCCS   activation energy 260 ± 2 kJ/mol
  C[C@@H](S)O[C@@H](N)Br   activation energy 375 ± 2 kJ/mol

---

CB[C@@H]1[C@@H](O)C=C[C@@]1(C)N
  C[BH2-][C@@H]1C(=[OH+])C=C[C@@]1(C)N   activation energy 103 ± 3 kJ/mol
  CBC1=CC=CC1(C)N.O   activation energy 208 ± 3 kJ/mol
  CB[C@@H]1[C@H]2O[C@H]2C[C@@]1(C)N   activation energy 311 ± 3 kJ/mol
  C=C[C@@](C)(N)[C@H](BC)C=O   activation energy 348 ± 3 kJ/mol

---

C=C(OCC)SNN
  CCOC(C)=S.N=N   activation energy 126 ± 3 kJ/mol
  C=C.CC(=O)SNN   activation energy 179 ± 2 kJ/mol
  C#CSNN.CCO   activation energy 340 ± 2 kJ/mol

---

COC1=C(CSC(=O)S)NO1
  COC(=O)C(=N)CSC(=O)S   activation energy 65 ± 3 kJ/mol
  COC1=C(CSC(O)=S)NO1   activation energy 138 ± 3 kJ/mol
  CO[C@@]12ON=C1CS[C@@]2(O)S   activation energy 161 ± 3 kJ/mol

---

C=CC(=C)OCOC
  COCOC1=CCC1   activation energy 193 ± 1 kJ/mol
  C=C=CC.COC=O   activation energy 253 ± 2 kJ/mol
  C=CC1(C)COCO1   activation energy 268 ± 9 kJ/mol
  C#CC=C.COCO   activation energy 349 ± 1 kJ/mol
  C=C=C=C.COCO   activation energy 376 ± 1 kJ/mol
  C=C1CCC(OC)O1   activation energy 422 ± 1 kJ/mol

---

C/C=C1\CCNS1
  CCC(=S)CC=N   activation energy 293 ± 9 kJ/mol
  C=NSC(=C)CC   activation energy 326 ± 2 kJ/mol
  CCC12CCN1S2   activation energy 382 ± 2 kJ/mol

---

C[BH-](C)/[NH+]=C/O
  CB(C)NCO   activation energy 94 ± 2 kJ/mol
  CB(C)/N=C/O.[H][H]   activation energy 162 ± 2 kJ/mol
  CBNC(C)O   activation energy 168 ± 2 kJ/mol
  C.CB/N=C/O   activation energy 184 ± 2 kJ/mol
  C.CBN[C]O   activation energy 234 ± 2 kJ/mol
  C#[N+][BH-](C)C.O   activation energy 288 ± 2 kJ/mol

---

CNC1SCC=C1Cl
  C/[NH+]=C/C(Cl)=C\C[S-]   activation energy 164 ± 2 kJ/mol
  C/N=C/C(Cl)=C\CS   activation energy 181 ± 2 kJ/mol
  C=C[C@@]1(Cl)S[C@H]1NC   activation energy 254 ± 2 kJ/mol
  C/[NH+]=C1/C=CCS1.[Cl-]   activation energy 301 ± 2 kJ/mol
  CN1[C@@H]2SCC[C@@]21Cl   activation energy 310 ± 2 kJ/mol
  C/N=C/SC/C=C/Cl   activation energy 320 ± 2 kJ/mol

---

CCCC(Cl)=C=C1CN1O
  CCCC(Cl)C#CCN=O   activation energy 148 ± 3 kJ/mol
  CCC/C(Cl)=C(\O)C1=NC1   activation energy 206 ± 3 kJ/mol

---

C=NC(C)S.CCSC#CO
  CCSC(=C=O)CNC(C)S   activation energy -4 ± 3 kJ/mol
  C=NC(C)S.CCSC=C=O   activation energy 9 ± 3 kJ/mol